Calculated reactions, lowest barriers found (gas phase, no zero-point energy; products apart; closed-shell steps only; machine-learned potential)

{
 "reactant": "CC[C@H]1[C@@H](Cl)[C@@]1(C)F",
 "reactions_kj_mol": [
  {
   "product": "CC/C=C\\C(C)(F)Cl",
   "barrier": 195,
   "reaction_energy": -44,
   "error": 9
  },
  {
   "product": "CCC/C(Cl)=C(\\C)F",
   "barrier": 302,
   "reaction_energy": -45,
   "error": 2
  }
 ]
}

{
 "reactant": "CC(S)(C(=N)F)N1CC1",
 "reactions_kj_mol": [
  {
   "product": "CC([S-])(C(=N)F)[NH+]1CC1",
   "barrier": 127,
   "reaction_energy": 55,
   "error": 3,
   "type": "[1,3] hydrogen shift"
  },
  {
   "product": "CC(S)(C#N)N1CC1.F",
   "barrier": 215,
   "reaction_energy": 22,
   "error": 3,
   "type": "loss of hydrogen fluoride"
  },
  {
   "product": "C/C(S)=C(/N)F.C1=NC1",
   "barrier": 254,
   "reaction_energy": 137,
   "error": 3
  },
  {
   "product": "CC(=S)N1CC1.N=CF",
   "barrier": 356,
   "reaction_energy": 87,
   "error": 3
  }
 ]
}

{
 "reactant": "CN(N)P(C)O",
 "reactions_kj_mol": [
  {
   "product": "C[P-][N+](C)=N.O",
   "barrier": 261,
   "reaction_energy": 172,
   "error": 2,
   "type": "loss of water"
  },
  {
   "product": "C=PN(C)N.O",
   "barrier": 267,
   "reaction_energy": 162,
   "error": 2,
   "type": "loss of water"
  },
  {
   "product": "C=NP(C)O.N",
   "barrier": 309,
   "reaction_energy": -32,
   "error": 2,
   "type": "loss of ammonia"
  }
 ]
}